Calculated reactions, lowest barriers found (gas phase, electronic energies; relative to separate molecules)

Reactant: C=CC1CS1.C=CC=C
Product: C1=CC[C@@H]([C@@H]2CS2)CC1
Barrier: 23.0 ± 0.7 kcal/mol
Reaction energy: -44.0 ± 0.6 kcal/mol

Reactant: C=CC1CS1.C=CC=C
Product: C=C[C@@H]1S[C@H]1C/C=C\C
Barrier: 55.8 ± 2.1 kcal/mol
Reaction energy: -23.9 ± 0.6 kcal/mol

---

Reactant: C=CC=C.N#CCC1CS1
Product: C1=CCC(CC2CS2)=NC1
Barrier: 30.7 ± 0.7 kcal/mol
Reaction energy: -23.2 ± 0.7 kcal/mol

Reactant: C=CC=C.N#CCC1CS1
Product: C=C=CCC(=N)CC1CS1
Barrier: 46.0 ± 0.8 kcal/mol
Reaction energy: 5.3 ± 0.7 kcal/mol

Reactant: C=CC=C.N#CCC1CS1
Product: C/C=C\C[C@@H]1S[C@H]1CC#N
Barrier: 55.5 ± 0.7 kcal/mol
Reaction energy: -24.6 ± 0.7 kcal/mol

Reactant: C=CC=C.N#CCC1CS1
Product: C=C=CC/N=C/CC1CS1
Barrier: 57.3 ± 0.7 kcal/mol
Reaction energy: 13.7 ± 0.7 kcal/mol

---

Reactant: C=CC=C.CC(=O)C1CS1
Product: C[C@@]1([C@@H]2CS2)CC=CCO1
Barrier: 31.7 ± 0.7 kcal/mol
Reaction energy: -19.9 ± 0.7 kcal/mol

Reactant: C=CC=C.CC(=O)C1CS1
Product: C=CC(C)O/C(C)=C1\CS1
Barrier: 46.6 ± 0.7 kcal/mol
Reaction energy: 7.5 ± 0.7 kcal/mol

Reactant: C=CC=C.CC(=O)C1CS1
Product: C/C=C\CC1(C(C)=O)CS1
Barrier: 51.2 ± 2.1 kcal/mol
Reaction energy: -24.9 ± 0.7 kcal/mol

Reactant: C=CC=C.CC(=O)C1CS1
Product: C/C=C\CCC(=O)C1CS1
Barrier: 52.6 ± 2.1 kcal/mol
Reaction energy: -20.6 ± 0.7 kcal/mol

Reactant: C=CC=C.CC(=O)C1CS1
Product: C=C[C@@H](C)CC(=O)[C@@H]1CS1
Barrier: 52.8 ± 2.1 kcal/mol
Reaction energy: -20.3 ± 0.7 kcal/mol

Reactant: C=CC=C.CC(=O)C1CS1
Product: CC(=O)C1CCC=CCS1
Barrier: 54.0 ± 0.7 kcal/mol
Reaction energy: -33.0 ± 0.7 kcal/mol

---

Reactant: C=CC=C.C[Si](C)(C)C1CS1
Product: C=C[C@@H](C)[C@@]1([Si](C)(C)C)CS1
Barrier: 48.5 ± 2.1 kcal/mol
Reaction energy: -22.9 ± 0.8 kcal/mol

Reactant: C=CC=C.C[Si](C)(C)C1CS1
Product: C/C=C\CC[Si](C)(C)C1CS1
Barrier: 56.3 ± 2.1 kcal/mol
Reaction energy: -18.3 ± 0.8 kcal/mol

Reactant: C=CC=C.C[Si](C)(C)C1CS1
Product: C=CCCC1([Si](C)(C)C)CS1
Barrier: 78.5 ± 0.8 kcal/mol
Reaction energy: -22.3 ± 0.8 kcal/mol